Computed reactions and their energies (electronic energies, gas phase; products apart; machine-learned potential, ±0.4 kcal/mol)

From CC(O)(Cl)CN
* C=C(O)CN.Cl, ΔE = 22.9 kcal/mol  (loss of hydrogen chloride)
* CC(=O)CN.Cl, ΔE = 13.0 kcal/mol  (loss of hydrogen chloride)
* NCC(O)CCl, ΔE = 8.7 kcal/mol
* C=C(Cl)CN.O, ΔE = 23.7 kcal/mol  (loss of water)